Easiest reactions found, calculated (gas phase, no zero-point energy; products apart; closed-shell steps only; from a machine-learned potential)

NC1=NOCC1(F)Cl
→ Cl.Nc1nocc1F: ΔE = +17 ± 2 kJ/mol; Ea = 212 ± 2 kJ/mol  (loss of hydrogen chloride)
→ F.Nc1nocc1Cl: ΔE = -24 ± 2 kJ/mol; Ea = 241 ± 2 kJ/mol  (loss of hydrogen fluoride)
→ N=C1NOCC1(F)Cl: ΔE = +47 ± 2 kJ/mol; Ea = 264 ± 2 kJ/mol  ([1,3] hydrogen shift)
→ N#CN.O=CC(F)Cl: ΔE = -37 ± 2 kJ/mol; Ea = 290 ± 9 kJ/mol
→ N=C=NOCC(F)Cl: ΔE = +118 ± 2 kJ/mol; Ea = 462 ± 2 kJ/mol